Computed barriers for different R in [R]C1C=CCOO1 (electronic energies, gas phase; closed-shell steps only; lowest routes found; machine-learned potential)

R = cyclobutyl: C1=CC(C2CCC2)OOC1 → O=C(C/C=C\O)C1CCC1

barrier, reaction energy (eV)
- methoxycarbonyl  2.39 ± 0.02  -2.55 ± 0.02
- ethyl  2.50 ± 0.01  -2.80 ± 0.01
- isopropenyl  2.51 ± 0.02  -2.79 ± 0.02
- aminomethyl  2.49 ± 0.02  -2.77 ± 0.02
- H  2.42 ± 0.01  -2.59 ± 0.01
- cyclobutyl  2.48 ± 0.02  -2.77 ± 0.02
- vinyl  2.51 ± 0.01  -2.85 ± 0.01
- difluoromethyl  2.39 ± 0.03  -2.48 ± 0.03
- propynyl  2.51 ± 0.02  -2.78 ± 0.02
- oxiranyl  2.52 ± 0.02  -2.78 ± 0.02
- carboxymethyl  2.53 ± 0.02  -2.72 ± 0.02
- chloromethyl  2.56 ± 0.02  -2.63 ± 0.02
- methoxymethyl  2.54 ± 0.02  -2.76 ± 0.02